Reactions found by calculation (gas phase, no zero-point energy; products apart; ±3 kJ/mol)

reactant: F[B-](F)(F)[NH+:3]=C=[N:2][CH2:1]C=[CH2:4]
product: F[B-](F)(F)[NH+:3](C#[N:2])[CH2:4]C=[CH2:1]
bonds: broken C1-N2; formed N3-C4
barrier: 120 kJ/mol
reaction energy: -2 kJ/mol

reactant: F[B-:4](F)([NH+]=[C:1]=NC[CH:2]=[CH2:3])[F:5]
product: F[B:4](F)N[C:1]1=NC[CH:2]1[CH2:3][F:5]
bonds: broken B4-F5; formed C1-C2, C3-F5
barrier: 210 kJ/mol
reaction energy: +57 kJ/mol

reactant: C=[CH:4][CH2:1][N:2]=C=[NH+:3][B-](F)(F)F
product: C=[C:4]=[CH2:1].F[B-](F)(F)[NH2+:3]C#[N:2]
bonds: broken C1-N2, C4-H5; formed N3-H5
barrier: 250 kJ/mol
reaction energy: +132 kJ/mol